Loss of ethanol: 6 computed examples (gas phase, no zero-point energy; products apart; closed-shell steps only)

(barrier, reaction energy; kcal/mol)
CCOC(=N)N(C)N → CCO.C[N+](=N)[C-]=N: 75.3 ± 0.6, +66.2 ± 0.6
CCOC(Cl)=C=C=N → CCO.N#CC#CCl: 50.6 ± 0.6, +8.9 ± 0.6
CCOC(=N)N(C)N → CCO.CN(N)C#N: 69.6 ± 0.6, +23.4 ± 0.6
CCO[C@@](O)(S)[C@@H](S)OCS → CCO.OC(=S)C(S)OCS: 39.4 ± 0.8, +12.2 ± 0.8
CCO[C@@](O)(S)[C@@H](S)OCS → CCO.O=C(S)C(S)OCS: 45.7 ± 0.8, +7.3 ± 0.8
C/C=C/C(CC)OCC → C=C/C=C/CC.CCO: 85.0 ± 0.4, +15.7 ± 0.4